Loss of hydrogen: 10 computed examples (gas phase, electronic energies; products apart; closed-shell steps only)

(barrier, reaction energy; kcal/mol)
CC/C(=C(\N)F)C(C)N>>C/C=C(\C(=N)F)C(C)N.[H][H]  65.6 ± 0.6  +25.0 ± 0.6
CC(C)C#CCN>>CC(C)=C=C=CN.[H][H]  79.0 ± 0.5  +36.5 ± 0.5
C=C1CCC(O)CC1>>C=C1CCC(=O)CC1.[H][H]  88.6 ± 0.4  +21.9 ± 0.3
C/C(=C\O)[SiH](C)C>>C=C(C=O)[SiH](C)C.[H][H]  64.1 ± 0.5  +27.0 ± 0.5
O/C=C(/O)CO>>O=C/C(O)=C/O.[H][H]  56.5 ± 0.2  +11.8 ± 0.2
C[C@]1(O)BOC[C@H](CC#N)C1>>C[C@@]12C[C@@H](CC#N)COB1O2.[H][H]  49.7 ± 0.8  +32.1 ± 0.8
CC[SiH2]CN>>CC/[SiH]=C\N.[H][H]  82.6 ± 0.3  +52.7 ± 0.4
C=C([SiH2]C)N(C)[SiH3]>>C=C1[SiH2]C[SiH2]N1C.[H][H]  69.3 ± 0.5  +5.5 ± 0.5
CC(F)[SiH2]N>>CC(F)[SiH]=N.[H][H]  83.4 ± 0.3  +57.0 ± 0.4
CNC1=C(F)CCO1>>C/N=C1\OCC=C1F.[H][H]  88.4 ± 0.6  +18.6 ± 0.6